Computed barriers and reaction energies (gas phase, electronic energies; products apart; closed-shell steps only)

C[CH2:1][Si:2](C)(CP)[O:3][NH2:4] → C[CH2:1][O:3][Si:2](C)(CP)[NH2:4] (rearrangement): broken C1–Si2, O3–N4; formed C1–O3, Si2–N4; energy change -228 ± 2 kJ/mol, barrier 226 ± 9 kJ/mol

CC[Si:1](C)([CH2:2]P)[O:3][NH2:4] → CC[Si:1](C)([O:3][CH2:2]P)[NH2:4] (rearrangement): broken Si1–C2, O3–N4; formed Si1–N4, C2–O3; energy change -204 ± 2 kJ/mol, barrier 230 ± 3 kJ/mol

CC[Si:1](C)(ON)[CH2:2][PH2:3] → CC[SiH:1](C)ON.[CH2:2]=[PH:3] (fragmentation): broken Si1–C2, P3–H4; formed Si1–H4; energy change 153 ± 2 kJ/mol, barrier 271 ± 2 kJ/mol

CC[Si](C)(O[NH2:3])[CH2:1][PH2:2] → CC[Si](C)(O[NH:3][PH2:2])[CH3:1] (rearrangement): broken C1–P2, N3–H4; formed C1–H4, P2–N3; energy change -8 ± 2 kJ/mol, barrier 272 ± 2 kJ/mol

CC[Si:1](C)(CP)[O:2][NH2:3] → CC[SiH:1](C)CP.[O:2]=[NH:3] (fragmentation): broken Si1–O2, N3–H4; formed Si1–H4; energy change 270 ± 2 kJ/mol, barrier 346 ± 2 kJ/mol

---

C1=C[S:4][C@@H:3]2O[C@H:1]1[O:2]2 → C(/C=[CH:1]\O[CH:3]=[O:2])=[S:4] (rearrangement): broken C1–O2, C3–S4; energy change -98 ± 2 kJ/mol, barrier 92 ± 2 kJ/mol

C1=C[C@@H:1]2[O:2][C@H:3](S1)[O:4]2 → C(=C/[CH:1]=[O:2])/S[CH:3]=[O:4] (rearrangement): broken C1–O4, O2–C3; energy change -104 ± 2 kJ/mol, barrier 144 ± 2 kJ/mol